Isomers, calculated energies in kcal/mol (gas phase, electronic energies; best shapes found; machine-learned potential, ±0.8 kcal/mol)

isomer,energy
O=C/C=C\C=C/OC(F)(F)F,0.0
O=C=C/C=C\COC(F)(F)F,1.8
FC(F)(F)O[C@H]1C=C[C@H]2O[C@H]21,11.8